Isomers, calculated energies in kJ/mol (electronic energies, gas phase; best shapes found; machine-learned potential, ±2 kJ/mol)

| isomer | energy |
|---|---|
| C=C(C(C)=O)C(N)Cl | 0 |
| C/C(=C\C=O)C(N)Cl | 19 |
| C=C1[C@@H](O)CN[C@@H]1Cl | 28 |
| C=C(CC=O)C(N)Cl | 32 |
| C=C([C@H](N)Cl)[C@@H]1CO1 | 123 |